Calculated relative energies of isomers, kcal/mol (gas phase, electronic energies; best shapes found; from a machine-learned potential, ±0.5 kcal/mol)

CCCNC(=O)O  0.0
NCCCC(=O)O  9.5
OC1(O)CCCN1  17.6
NCCC=C(O)O  36.0
NCC1CC1(O)O  47.7